Reactions found by calculation (electronic energies, gas phase; relative to the pair in contact; products in contact; ±1.3 kJ/mol)

C#CCC#[C-:1].C[OH:2] → C#CC/[C-]=[CH:1]/[O:2]C (addition): broken H3-O2; formed C1-H3, C1-O2; barrier 113 kJ/mol, ΔE = 13 kJ/mol

C#CCC#[C-:1].[CH3:2][OH:3] → C#CCC#[CH:1].[CH2-:2][OH:3] (exchange): broken H4-O3, C2-H5; formed C1-H4, O3-H5; barrier 291 kJ/mol, ΔE = 200 kJ/mol

C#CC[C:1]#[C-:2].O[CH3:3] → C#CC/[CH:1]=[C-:2]/[CH2:3]O (addition): broken C3-H4; formed C1-H4, C2-C3; barrier 376 kJ/mol, ΔE = -33 kJ/mol